Calculated reaction energies (gas phase, electronic energies; products apart; from a machine-learned potential, ±0.5 kcal/mol)

reaction, reaction energy (kcal/mol)
O=C(O)C/C(O)=C\c1ccco1>>C=C(O)Cc1ccco1.O=C=O  -1.0
O=C(O)C/C(O)=C\c1ccco1>>C/C(O)=C\c1ccco1.O=C=O  -4.6